Calculated reactions (gas phase, electronic energies; closed-shell steps only; machine-learned potential)

reactant: N=C(N)Cc1ccccc1
product: N.N#CCc1ccccc1
barrier: 2.86 ± 0.03 eV

reactant: N=C(N)Cc1ccccc1
product: Cc1ccccc1.N=C=N
barrier: 4.10 ± 0.03 eV

reactant: CC[C@H]1OC(Br)=CN(C)[C@@H]1F
product: C/C=C/C(F)N(C)CC(=O)Br
barrier: 1.95 ± 0.03 eV

reactant: CC[C@H]1OC(Br)=CN(C)[C@@H]1F
product: CCC1=CN(C)C=C(Br)O1.F
barrier: 2.00 ± 0.03 eV

reactant: CC[C@H]1OC(Br)=CN(C)[C@@H]1F
product: CN1C[C@]2(Br)CC[C@@H](O2)[C@H]1F
barrier: 4.39 ± 0.04 eV

reactant: C=NC/C(NC)=C(/C)CC
product: C#N.C=C(NC)C(C)CC
barrier: 1.88 ± 0.03 eV

reactant: C=NC/C(NC)=C(/C)CC
product: CCC1(C)/C(=N/C)CN1C
barrier: 2.33 ± 0.03 eV

reactant: C=NC/C(NC)=C(/C)CC
product: CCC1(C)CNC/C1=N\C
barrier: 2.54 ± 0.09 eV

reactant: C=NC/C(NC)=C(/C)CC
product: C=[NH+][CH-]/C(NC)=C(/C)CC
barrier: 2.90 ± 0.03 eV

reactant: B[C@H]1NCN(O)[C@@]1(N)OCC
product: CCOC1(N)C2[BH2-]NC[N+]21O
barrier: 1.60 ± 0.03 eV

reactant: B[C@H]1NCN(O)[C@@]1(N)OCC
product: B[C@@H]([NH+]=C)[C@@](N)(N[O-])OCC
barrier: 4.22 ± 0.03 eV